Isomers by computed energy, kcal/mol (gas phase, electronic energies; best shapes found; from a machine-learned potential, ±0.8 kcal/mol)

C=C1N=C(C)C1C(=O)Br  0.0
C=C(N)C(=C=O)C(=C)Br  6.0
C=C1NC(C)(Br)C1=C=O  12.6
C=C(C#C[O-])/[NH+]=C(\C)Br  44.6

NC(F)(F)C1(F)COC(=O)O1  0.0
O=C1NC(F)(F)C(O)(F)CO1  0.4
O=C1NC(F)(F)C(F)(CO)O1  1.7
NC1(F)OC(=O)OCC1(F)F  9.7
O[C@@]12NC(F)(F)[C@@](F)(CO1)O2  24.1

C=C1CC[C@@](N)(OC=O)[C@@H]1C  0.0
C=C1C[C@@H]2OC[C@@](N)(O2)[C@@H]1C  11.5
C=C1C=CO[C@](N)(CO)[C@@H]1C  20.3
C=C(CC)CC1OCC(=N)O1  22.1
C=C1C[C@H](OC)OC(=N)[C@@H]1C  22.9
C=C1C[C@@H](O)OCC(=N)[C@@H]1C  24.4
C/C=C(\C)CC1OC=C(N)O1  35.7

CCC(C)SC(N)=S  0.0
CCCCSC(N)=S  0.9
CCC(C)SC(=N)S  12.3